Isomers by computed energy, kcal/mol (gas phase, electronic energies; best shapes found; ±0.6 kcal/mol)

C=NC[SiH](CC)OCO  0.0
C=NC[SiH2]OCOCC  19.9
C=NC[SiH2]C(C)OCO  44.2
CC(OCO)[SiH]1CNC1  51.4